Computed reactions, easiest found (electronic energies, gas phase; closed-shell steps only; from a machine-learned potential)

Start: CCNC1([SiH3])C=CO1
  CCN/C([SiH3])=C/C=O   Ea = 8 ± 2 kJ/mol; ΔE = -150 ± 2 kJ/mol  (ring opening)

Start: Nc1ccc([C@H]2N[C@@H]2c2cccs2)cc1
  N=C(/C=C1\CC=CS1)c1ccc(N)cc1   Ea = 289 ± 4 kJ/mol; ΔE = -14 ± 4 kJ/mol

Start: C=CC[C@H]1N[C@@H]1C(F)(F)F
  C=CCC/N=C/C(F)(F)F   Ea = 299 ± 3 kJ/mol; ΔE = -23 ± 3 kJ/mol
  C=CC/C=N/CC(F)(F)F   Ea = 301 ± 3 kJ/mol; ΔE = -45 ± 3 kJ/mol

Start: OC[C@H]1N[C@@H]1c1ccc(Cl)cc1
  N=C(CO)Cc1ccc(Cl)cc1   Ea = 262 ± 9 kJ/mol; ΔE = -71 ± 4 kJ/mol
  N=C(CCO)c1ccc(Cl)cc1   Ea = 284 ± 9 kJ/mol; ΔE = -82 ± 4 kJ/mol

Start: FC(F)(F)c1ccc([C@H]2N[C@H]2S)cc1
  FC(F)(F)c1ccc([CH-]/[NH+]=C\S)cc1   Ea = 162 ± 4 kJ/mol; ΔE = 48 ± 4 kJ/mol  (ring opening)
  FC(F)(F)C1=CC/C(=C\NC=S)C=C1   Ea = 163 ± 4 kJ/mol; ΔE = 4 ± 4 kJ/mol
  NC(C=S)c1ccc(C(F)(F)F)cc1   Ea = 237 ± 9 kJ/mol; ΔE = -45 ± 4 kJ/mol
  N=C(CS)c1ccc(C(F)(F)F)cc1   Ea = 248 ± 9 kJ/mol; ΔE = -74 ± 4 kJ/mol
  FC(F)(F)c1ccc(C/N=C/S)cc1   Ea = 283 ± 4 kJ/mol; ΔE = -51 ± 4 kJ/mol